Easiest reactions found, calculated (gas phase, electronic energies; products apart; from a machine-learned potential)

From SC1(S)CNC1
→ S.S=C1CNC1: activation energy 188 ± 2 kJ/mol, ΔE = +70 ± 2 kJ/mol
→ S.SC1=CNC1: activation energy 264 ± 2 kJ/mol, ΔE = +88 ± 2 kJ/mol
→ C=C(S)S.C=N: activation energy 265 ± 9 kJ/mol, ΔE = +48 ± 2 kJ/mol
→ CNCC(=S)S: activation energy 283 ± 2 kJ/mol, ΔE = -59 ± 2 kJ/mol
→ SCC1(S)CN1: activation energy 305 ± 9 kJ/mol, ΔE = -16 ± 2 kJ/mol